Computed reactant, transition state and product (gas phase, no zero-point energy; ±3 kJ/mol)

CC(C)C(Cl)CCC[O-] → CC(C)C1CCCO1.[Cl-] (loss of chloride)

23
reactant, positions in Å
O -0.8 2.2 0.1
C -1.2 2.0 -1.2
C -1.1 0.5 -1.6
C 0.3 -0.1 -1.5
C 1.0 0.1 -0.2
Cl 2.6 -0.8 -0.3
C 0.2 -0.5 1.0
C -0.2 -1.9 0.9
C 0.9 -0.2 2.3
H -2.2 2.3 -1.5
H -0.5 2.5 -2.0
H -1.8 -0.1 -0.9
H -1.5 0.3 -2.6
H 0.3 -1.2 -1.8
H 0.9 0.4 -2.3
H 1.2 1.1 0.0
H -0.7 0.2 1.0
H 0.7 -2.6 0.9
H -0.7 -2.2 1.8
H -0.7 -2.1 0.0
H 1.1 0.9 2.4
H 0.3 -0.4 3.2
H 1.9 -0.7 2.4

23
transition state, 27 kJ/mol above the reactant
O -0.6 2.0 -0.1
C -1.1 1.9 -1.3
C -1.1 0.4 -1.7
C 0.3 -0.1 -1.5
C 0.8 0.2 -0.1
Cl 2.7 -1.0 -0.2
C 0.1 -0.4 1.1
C -0.2 -1.9 1.0
C 0.9 -0.1 2.4
H -2.2 2.3 -1.4
H -0.6 2.5 -2.1
H -1.8 -0.1 -1.1
H -1.4 0.3 -2.8
H 0.4 -1.2 -1.7
H 1.0 0.4 -2.2
H 1.4 1.1 0.1
H -0.8 0.2 1.1
H 0.8 -2.5 0.9
H -0.7 -2.2 1.8
H -0.8 -2.1 0.1
H 1.0 1.0 2.5
H 0.3 -0.4 3.2
H 1.8 -0.6 2.4

23
product, -155 kJ/mol relative to the reactant
O 0.2 1.7 -0.2
C -0.9 1.9 -1.2
C -1.1 0.5 -1.8
C 0.2 -0.2 -1.6
C 0.6 0.3 -0.2
Cl 3.5 -1.6 -0.1
C -0.2 -0.3 1.0
C 0.0 -1.9 1.0
C 0.4 0.3 2.3
H -1.8 2.2 -0.6
H -0.6 2.6 -1.9
H -2.0 -0.0 -1.3
H -1.4 0.6 -2.9
H 0.1 -1.3 -1.6
H 1.0 0.1 -2.3
H 1.6 0.3 -0.0
H -1.2 -0.1 0.9
H 1.1 -2.1 0.9
H -0.3 -2.3 1.9
H -0.5 -2.3 0.2
H 0.3 1.3 2.3
H -0.2 -0.1 3.2
H 1.4 -0.0 2.4

Bond lengths, start to saddle to product (Å; atoms in order): C5-Cl6 1.85, 2.21, 3.53; O1-C5 2.82, 2.28, 1.45


CN1CNC1CN → C/N=C/CN.C=N (retro-[2+2] cycloaddition)

18
reactant, positions in Å
C -0.4 -1.7 -1.1
N 0.3 -1.2 0.1
C 1.6 -0.6 -0.2
N 1.4 0.5 0.7
C -0.1 0.1 0.7
C -0.9 1.0 -0.1
N -1.0 2.3 0.5
H -0.5 -1.0 -1.9
H -1.4 -2.0 -0.7
H 0.1 -2.6 -1.4
H 2.5 -1.2 0.1
H 1.7 -0.2 -1.2
H 1.8 0.3 1.6
H -0.5 -0.1 1.7
H -1.9 0.6 -0.3
H -0.4 1.2 -1.1
H -0.1 2.7 0.7
H -1.5 2.3 1.4

18
transition state, 209 kJ/mol above the reactant
C -0.9 -2.0 -0.5
N 0.3 -1.4 -0.0
C 2.1 0.2 -0.2
N 1.3 0.3 0.9
C -0.0 -0.1 0.5
C -0.6 1.0 -0.4
N -0.7 2.3 0.1
H -1.4 -1.5 -1.3
H -1.7 -2.1 0.3
H -0.7 -3.1 -0.8
H 3.1 -0.2 -0.1
H 1.8 0.6 -1.1
H 1.7 -0.2 1.7
H -0.7 -0.1 1.4
H -1.6 0.6 -0.7
H -0.1 1.0 -1.4
H 0.2 2.6 0.5
H -1.4 2.3 0.9

18
product, -3 kJ/mol relative to the reactant
C -1.0 -2.3 0.9
N -0.5 -1.2 -0.1
C 3.1 0.6 -0.2
N 2.0 0.6 0.4
C -1.3 -0.2 -0.2
C -1.0 1.0 -1.0
N -0.7 2.2 -0.3
H -1.1 -3.2 0.3
H -1.9 -2.0 1.4
H -0.2 -2.4 1.6
H 3.4 -0.2 -0.9
H 3.8 1.5 -0.0
H 1.5 -0.2 0.2
H -2.2 -0.1 0.4
H -1.8 1.2 -1.7
H -0.1 0.7 -1.7
H 0.1 2.0 0.3
H -1.5 2.5 0.3

Bond lengths, start to saddle to product (Å; atoms in order): N2-C3 1.47, 2.42, 4.08; N4-C5 1.49, 1.47, 3.43